[1,3] shift of a group, calculated (gas phase, electronic energies; closed-shell steps only; machine-learned potential, ±0.03 eV)

(reaction energy; eV)
- C=C(OC#CC)C(CC)NC → C=C(C(C)=C=O)C(CC)NC: -1.70
- C/N=N/C(N)(Cl)C(C)=O → CC(=O)N(C)/N=C(\N)Cl: -0.70
- C=C(OC#CC)C(CC)NC → CC#CCC(=O)C(CC)NC: -1.16
- C[SiH2]/C=C/N(O)C=O → C[SiH2]C(O)/C=N\C=O: -0.86
- CC(C)(C)C(C)(F)C(O)=C=O → C/C(=C(\O)C(=O)F)C(C)(C)C: -0.96
- BN1CC(C)=CC1F → CC1=CC=[N+]([BH2-]F)C1: -0.83
- N=CCC#CCN=O → C=C=C(CC=N)N=O: -0.19
- CO/C(C)=C(/S)C(C)C → CC(=O)C(C)(S)C(C)C: -1.02